Computed reactions, easiest found (gas phase, electronic energies; relative to separate molecules; from a machine-learned potential, ±0.04 eV)

reaction, barrier, reaction energy (eV)
CNc1n[nH]c(=O)o1.N=CCC1C=C1 -> C/N=c1\oc(=O)[nH]n1[C@@H]1C[C@H]1CC=N | 1.03 | -1.60
CNc1n[nH]c(=O)o1.N=CCC1C=C1 -> CNC1=N[NH2+]C([O-])(/N=C\CC2C=C2)O1 | 1.97 | 0.68
CNc1n[nH]c(=O)o1.N=CCC1C=C1 -> CN(c1n[nH]c(=O)o1)[C@@H]1C[C@H]1CC=N | 3.04 | -1.99